[1,5] shift of a group, calculated barrier (gas phase, electronic energies; closed-shell steps only)

(barrier; eV)
N[C@@]12S[C@@H]1C=C2N=C=C(Cl)Br | N[C@@]12S[C@@H]1[C@@H](Br)/C2=N\C#CCl | 1.66 ± 0.03
CN(C)C1(F)C=NC=C1F | CN(C)C1=CN=CC1(F)F | 1.56 ± 0.03
CC1C(C#CN=O)=C1CCCl | CC(=C=C1C=C1CCCl)N=O | 3.89 ± 0.03
CCC1C/C1=C\C(C)=O | CC/C=C1\C=C(C)OC1 | 1.47 ± 0.02
CCC(=S)C#CC1CO1 | CCC1=C=C=COCS1 | 3.38 ± 0.03
CC1(N)CC=CC=N1 | CC1=NC=CC(N)C1 | 2.06 ± 0.02
CN(C)C1(F)C=NC=C1F | CN(C)C1=C(F)C=NC1F | 1.16 ± 0.03
C=C/C(=C\SC)NCO | CC/C=C(\C=S)NCO | 2.70 ± 0.03
CC1(N)CC=CC=N1 | CC1C=CN=C(N)C1 | 2.37 ± 0.02
C=C(CO)C(=C)/C(C)=C1/NS1 | C=C(CO)C1=C(C)C(=N)SC1 | 0.73 ± 0.09
C/C=N/C(Cl)=C(/C)N(C)S | C/N=C(C)\C(Cl)=N/C(C)S | 2.11 ± 0.09
CC#C/C(Cl)=N\CC | C=NC(Cl)=C=C(C)C | 3.27 ± 0.02